Calculated relative energies of isomers, kcal/mol (gas phase, no zero-point energy; best shapes found; machine-learned potential)

isomer,energy
N=CCC(=N)C(=O)C(O)O,0.0
C=NCC(=N)C(=O)C(O)O,7.0 ± 0.7
N=C(C(=O)C(O)O)C1CN1,13.1 ± 0.7
C=[NH+][CH-]C(=N)C(=O)C(O)O,23.0 ± 0.8
N=C1[C@H]2CN2[C@]1(O)C(O)O,29.7 ± 0.7
N/C(=C(\[O-])C(O)O)C1C=[NH+]1,64.0 ± 2.1

isomer,energy
C=N/C(O)=C(\C)CNC=O,0.0
C=NC(=O)C(=C)CNCO,20.0 ± 0.7
C=NC1(O)OCNCC1=C,20.2 ± 0.7
C=N[C@]1(O)OCN2C[C@]21C,27.2 ± 0.7
C=NCC(=C)C(O)(O)N=C,28.7 ± 0.7
C#CCNCO/C(O)=N\C,43.2 ± 0.7

isomer,energy
CC/C=C\SCC#N,0.0
CCC(=C=NC)C=S,16.5 ± 0.6
CC/C(=C/S)C1=NC1,29.0 ± 0.6
CCC1(C2=NC2)CS1,30.2 ± 0.6
CCC(C=S)C1=NC1,36.1 ± 0.6
CC[C@H]1[C@H](S)[C@@]12C=N2,55.5 ± 0.6
CCC(C[S-])C1=[N+]=C1,91.2 ± 2.1

isomer,energy
C=CSC(/C=N/C)CC,0.0
C=CS/C(=C\NC)CC,1.4 ± 0.6
CC/C=C/N(C)CC=S,8.0 ± 0.6

isomer,energy
CC1CC=COC1=O,0.0
CCC(=O)/C=C\C=O,18.4 ± 0.3
C=CCOC(=O)C=C,20.2 ± 0.3
CC(C=O)/C=C\C=O,22.9 ± 0.3
CC(=C=O)CCC=O,24.1 ± 0.3

isomer,energy
OC1=C(Br)C(=S)CCC1,0.0
CCCC(=O)C(Br)=C=S,24.8 ± 0.6
OC(=S)C(Br)=C1CCC1,24.9 ± 0.6
S=C1OC2(CCC2)C1Br,32.4 ± 0.6
OC1(C(Br)=C=S)CCC1,42.7 ± 0.6
O[C@]12CC[C@H]1[C@]2(Br)C=S,50.1 ± 0.6
SC1=C(Br)C2(CCC2)O1,54.6 ± 0.6